Isomers, calculated energies in kJ/mol (gas phase, no zero-point energy; best shapes found; machine-learned potential)

isomer,energy
O=C1SC(=O)C(F)N=C1F,0
O=c1oc(S)c(F)nc1F,24 ± 3
O=C1C(F)=N[C@]2(F)O[C@]12S,127 ± 3
O=C=C(F)/N=C(/F)C(=O)S,147 ± 3
O=C=C(F)/N=C(/F)C(O)=S,159 ± 3

isomer,energy
O=C1NCB(O)O1,0
O=C=NCB(O)O,42 ± 2
OB1CN=C(O)O1,76 ± 2
OB(O)OC1=NC1,120 ± 2
O=C/N=C\B(O)O,132 ± 2
N#COCB(O)O,154 ± 2
O=C1NC1B(O)O,186 ± 2
OB(O)C1N=C1O,224 ± 2

isomer,energy
C/C=C(CCN)/N=C(/C)N,0
CC/C(CCN)=N\C(C)=N,8 ± 3
C[C@H]1C(CCN)=N[C@@]1(C)N,41 ± 3

isomer,energy
CC1COC(=O)C12CC2,0
C=C/C(=C\C)C(=O)OC,50 ± 2
C=C/C(=C/C)C(=O)OC,53 ± 2
C=CC1(C(=O)OC)CC1,80 ± 2
C=CC(=C=O)CCOC,155 ± 2
CO[C@]12OC[C@H]1C21CC1,334 ± 2

isomer,energy
Fc1ccc(C2C=NN=N2)cc1,0
[N-]=[N+]=N/C=C/c1ccc(F)cc1,15 ± 4
Fc1ccc([C@H]2[C@@H]3N=NN32)cc1,189 ± 4

isomer,energy
CCC1=PCCC1=S,0
C=CC1=C(S)CCP1,35 ± 2
S=C1CCPC12CC2,54 ± 2
SC1=CCPC12CC2,79 ± 2
C=PC1(C(C)=S)CC1,145 ± 2
SC12CCP1C21CC1,153 ± 2
C=PC1(C(=C)S)CC1,162 ± 2

isomer,energy
C=C(Br)[C@H]1S[C@@H](S)C=C[C@H]1N,0
C=C(Br)[C@@H](S)[C@H](N)/C=C\C=S,63 ± 3
C=C(Br)C1[SH+]C([S-])C=CC1N,156 ± 3

isomer,energy
C=C/C=C/C(C)(C)Br,0
C/C=C(\Br)C=C(C)C,5 ± 2
C/C=C/[C@H]1C[C@@]1(C)Br,47 ± 2
C/C=C\[C@H]1C[C@]1(C)Br,51 ± 2
CC=C=CC(C)(C)Br,54 ± 2

isomer,energy
CC(C)/C(P)=C/O,0
C=C(P)C(C)(C)O,12 ± 2
CC(C)=C(P)CO,25 ± 2
CC(C)C1(P)CO1,68 ± 2

isomer,energy
C=C(SC=O)C(N)C=O,0
C=C1S[C@H](N)O[C@H]1C=O,1 ± 3
CC(=S)C(C=O)OC=N,16 ± 3
C=C1SC(N)O/C1=C/O,22 ± 3
C=C(SC=N)C(O)C=O,40 ± 3
C=C(S)C(C=O)OC=N,41 ± 3